Computed reactions, easiest found (gas phase, no zero-point energy; products apart; closed-shell steps only; from a machine-learned potential)

From C[C@@]1(S)OC[C@H]2N=C21

| product | barrier (kcal/mol) | reaction energy (kcal/mol) |
|---|---|---|
| CC(=S)C1=NC1CO | 33.2 ± 0.6 | -17.6 ± 0.6 |
| C/C(S)=C1C=N/1.C=O | 45.2 ± 0.6 | 19.9 ± 0.6 |
| [C-]#[N+][C@@H]1CO[C@@]1(C)S | 45.4 ± 0.6 | -23.0 ± 0.6 |


From NC1=C2OC=C(C1)CC2O

| product | barrier (kcal/mol) | reaction energy (kcal/mol) |
|---|---|---|
| C=C(C=O)CC(N)=C=CO | 7.2 ± 0.7 | -68.4 ± 0.7 |
| N=C1CC2=CO[C@@H]1[C@H](O)C2 | 29.3 ± 0.7 | -42.7 ± 0.7 |
| C=C1CC(=[NH2+])C([O-])=C(O)C1 | 33.3 ± 0.7 | -99.1 ± 0.7 |


From C[C@@H]1S[C@@]2(C)CO[C@@H]1C2

| product | barrier (kcal/mol) | reaction energy (kcal/mol) |
|---|---|---|
| CC1=CO[C@@H]([C@H](C)S)C1 | 67.3 ± 2.1 | 11.0 ± 0.6 |
| CC1=CCC(C)(CO)S1 | 70.1 ± 0.7 | 1.9 ± 0.6 |
| C=C1CO[C@@H]([C@H](C)S)C1 | 76.7 ± 0.7 | 17.1 ± 0.6 |
| C[C@H]1C=C[C@](C)(CO)S1 | 84.1 ± 0.6 | 5.4 ± 0.6 |
| CCSC1(C)C=COC1 | 105.4 ± 0.6 | 15.8 ± 0.6 |


From CCO/C(C)=C\CS

| product | barrier (kcal/mol) | reaction energy (kcal/mol) |
|---|---|---|
| C=C.CC(=O)CCS | 45.9 ± 0.6 | 4.5 ± 0.6 |


From COC1(N)CCN(C)C1

| product | barrier (kcal/mol) | reaction energy (kcal/mol) |
|---|---|---|
| CN1CCC(=N)C1.CO | 52.5 ± 0.6 | 14.3 ± 0.6 |
| CN1CC=C(N)C1.CO | 61.4 ± 0.6 | 18.5 ± 0.6 |
| COC1=CCN(C)C1.N | 72.8 ± 0.6 | 17.4 ± 0.6 |
| COC(=N)CCN(C)C | 89.1 ± 0.6 | 1.4 ± 0.6 |


From C[C@@H](C(N)=O)[C@]1(C)CC1=O

| product | barrier (kcal/mol) | reaction energy (kcal/mol) |
|---|---|---|
| C[C@H]1C(=O)N[C@@]2(O)C[C@@]12C | 40.6 ± 0.7 | -18.3 ± 0.7 |
| C=C(O)C(=C)C(C)C(N)=O | 43.2 ± 0.7 | -12.7 ± 0.7 |
| C[C@@H](C(=N)O)[C@]1(C)CC1=O | 46.7 ± 0.7 | 12.7 ± 0.7 |


From C=CC(NOC)OC(=O)OC

| product | barrier (kcal/mol) | reaction energy (kcal/mol) |
|---|---|---|
| CON/C=C/COC(=O)OC | 30.4 ± 0.8 | 2.1 ± 0.8 |
| C=CC(=N)OC(=O)OC.CO | 64.0 ± 0.8 | -25.2 ± 0.8 |


From O/C=C(/F)CP

| product | barrier (kcal/mol) | reaction energy (kcal/mol) |
|---|---|---|
| C=C(F)C=O.P | 51.1 ± 0.4 | 14.5 ± 0.4 |
| C=C(F)C(O)P | 51.9 ± 2.0 | 1.7 ± 0.4 |
| FC1=COPC1.[H][H] | 69.0 ± 0.4 | 10.3 ± 0.4 |
| F.OC=C=CP | 72.7 ± 0.5 | 24.5 ± 0.5 |